Isomers, calculated energies in kcal/mol (gas phase, no zero-point energy; best shapes found; from a machine-learned potential)

O=COC/C=C1/CC=CO1  0.0
c1coc(C2COCO2)c1  3.0 ± 0.4
C=C(OCO)c1ccco1  4.1 ± 0.4
OCO/C=C/c1ccco1  4.4 ± 0.4
O=C/C=C\C=C1\COCO1  12.9 ± 0.4
C1=C/C(=C2/COCO2)OC1  17.5 ± 0.4
C1=CC2OCOC/C=C/1O2  26.4 ± 0.4

NP/C=C/C1(O)C=COC1  0.0
C=C1OCC1(O)/C=C/PN  15.2 ± 0.7
C#CC(=O)C(CO)CPN  15.5 ± 0.7
C#C[C@@]1(O)CO[C@@H](PN)C1  16.7 ± 0.7
C#CC(O)(/C=C/PN)CO  24.6 ± 0.7
C#C[C@@]1(O)CO[C@@H]1CPN  34.1 ± 0.7

CC[C@@]1(O)CC=C(C)[C@@H]1O  0.0
CCC(=O)[C@H]1OCC[C@H]1C  1.5 ± 0.4
C=C[C@@H](C)[C@H](O)C(=O)CC  8.6 ± 0.4
C/C=C1\OCC[C@@H](C)[C@@H]1O  9.3 ± 0.4
CCC(=O)C(O)C1(C)CC1  14.0 ± 0.4

O=C1C(=C=S)C1S  0.0
O=C(C=S)C1=CS1  5.9 ± 0.5
[O-]C(=C=C=S)C=[SH+]  13.3 ± 2.1
S=C=C1O/C1=C/S  26.3 ± 0.5

CC/N=C(/Cl)CO  0.0
CCN1OC1(C)Cl  32.2 ± 0.5
C=C(Cl)N(O)CC  33.3 ± 0.5

CC(C)SC(=S)NC=S  0.0
CC1CS/C(=N\CS)S1  2.7 ± 0.6
CC(C)SC(=S)/N=C/S  10.7 ± 0.6